Easiest reactions found, calculated (gas phase, electronic energies; products apart)

reaction, reaction energy, barrier (kcal/mol)
C[C@H](N)C[C@H](N)F>>CC(N)CC=N.F  +18 ± 1  46 ± 1
C[C@H](N)C[C@H](N)F>>C.N=CCC(N)F  +18 ± 1  86 ± 2
C[C@H](N)C[C@H](N)F>>CC(C)N.N=CF  +21 ± 1  110 ± 1